Lowest calculated barriers found (gas phase, no zero-point energy; relative to separate molecules; products apart, ions in contact; from a machine-learned potential, ±0.8 kcal/mol)

reaction, reaction energy, barrier (kcal/mol)
CCC(Cl)(CC)/N=N/C>>CCC1=N[NH+](C)CC1.[Cl-]  -11.4  49.8
COC(O)(CSC)c1cccs1>>CO.CSCC(=O)c1cccs1  10.4  49.8
COC(O)(CSC)c1cccs1>>C=O.CSC/C(O)=C1/CC=CS1  36.5  58.7
COC(O)(CSC)c1cccs1>>CO/C(=C\SC)c1cccs1.O  19.6  71.3
COC(O)(CSC)c1cccs1>>COC(=O)CSC.c1ccsc1  2.1  76.7
COC(O)(CSC)c1cccs1>>COC(=O)c1cccs1.CSC  -0.9  85.5
COC(O)(CSC)c1cccs1>>CO[C@]1(O)[C@@H](SC)[C@@]12C=CCS2  34.8  86.5
C/C=C\SCS.CN=C1CC1>>C/C=C\SCS/C(CC)=N\C  -46.3  42.5
C/C=C\SCS.CN=C1CC1>>CC(CSCS)N(C)C1=CC1  -5.1  48.4
CC1(CC=S)OCCC1=C=O>>C=CSC(=O)C1=C(C)OCC1  -19.6  26.0
CC1(CC=S)OCCC1=C=O>>C[C@]12C=CSC(=O)[C@@H]1CCO2  -28.3  33.7
CC1(CC=S)OCCC1=C=O>>C[C@]12C[C@H]3S[C@]1(CCO2)C3=O  -9.8  36.8
CC1(CC=S)OCCC1=C=O>>C/C(=C\C=S)C(=C=O)CCO  0.0  56.7
CC1(CC=S)OCCC1=C=O>>C/C(CC=S)=C(/C=O)CC=O  -2.5  65.3
CC1(CC=S)OCCC1=C=O>>C/C(CC=S)=C(\C=O)CC=O  -3.0  66.1
CC1(CC=S)OCCC1=C=O>>C/C(=C\C=S)OCCC#CO  36.3  68.5